Lowest calculated barriers found (electronic energies, gas phase; reactants and products apart; closed-shell steps only)

{
 "reactant": "CC[Si](C)(CC)CC",
 "reactions_kcal_mol": [
  {
   "product": "C/C=[Si](/C)CC.CC",
   "barrier": 94.4,
   "reaction_energy": 50.2,
   "error": 0.6,
   "type": "loss of ethane"
  },
  {
   "product": "C=C.CC[SiH](C)CC",
   "barrier": 94.7,
   "reaction_energy": 33.5,
   "error": 0.6,
   "type": "loss of ethylene"
  },
  {
   "product": "C.CC=[Si](CC)CC",
   "barrier": 95.4,
   "reaction_energy": 50.5,
   "error": 0.6,
   "type": "loss of methane"
  },
  {
   "product": "C/C=[Si](\\C)CC.CC",
   "barrier": 97.1,
   "reaction_energy": 49.7,
   "error": 0.6,
   "type": "loss of ethane"
  },
  {
   "product": "C.CC[Si]1(CC)CC1",
   "barrier": 100.0,
   "reaction_energy": 38.9,
   "error": 0.6,
   "type": "loss of methane"
  },
  {
   "product": "CCC[Si](C)(C)CC",
   "barrier": 118.7,
   "reaction_energy": -3.0,
   "error": 2.1
  }
 ]
}
{
 "reactant": "BN(C)CC#N.FC[C@@H]1[C@@H]2O[C@H]12",
 "reactions_kcal_mol": [
  {
   "product": "C[N+]1(CC#N)[BH2-]OC2C(CF)C21",
   "barrier": 22.1,
   "reaction_energy": -64.0,
   "error": 0.9
  }
 ]
}
{
 "reactant": "O=C1[C@H]2C=C=N[C@@H]1C2",
 "reactions_kcal_mol": [
  {
   "product": "N#C/C=C\\CC=C=O",
   "barrier": 15.8,
   "reaction_energy": -65.0,
   "error": 2.1
  },
  {
   "product": "C=CC=C=NC=C=O",
   "barrier": 25.4,
   "reaction_energy": -32.2,
   "error": 0.7
  }
 ]
}
{
 "reactant": "CC1(O)CCC(CON)=N1",
 "reactions_kcal_mol": [
  {
   "product": "CC(=O)CCC(=N)CON",
   "barrier": 50.5,
   "reaction_energy": 5.8,
   "error": 0.7
  },
  {
   "product": "CC1(O)CCC(C=O)=N1.N",
   "barrier": 63.5,
   "reaction_energy": -32.6,
   "error": 0.7,
   "type": "loss of ammonia"
  },
  {
   "product": "CC1=CCC(CON)=N1.O",
   "barrier": 69.3,
   "reaction_energy": 14.9,
   "error": 0.7,
   "type": "loss of water"
  },
  {
   "product": "C.NOCC1=CCC(O)=N1",
   "barrier": 74.2,
   "reaction_energy": 14.2,
   "error": 0.7,
   "type": "loss of methane"
  },
  {
   "product": "CC1=N/C(=C\\ON)CC1.O",
   "barrier": 77.5,
   "reaction_energy": 15.1,
   "error": 0.7,
   "type": "loss of water"
  },
  {
   "product": "CC/C(CON)=N\\C(C)=O",
   "barrier": 80.7,
   "reaction_energy": 4.8,
   "error": 0.7
  },
  {
   "product": "CC1(O)CC=C(CON)N1",
   "barrier": 84.4,
   "reaction_energy": 7.4,
   "error": 0.7
  }
 ]
}
{
 "reactant": "C=C1C=CN(CO)O1",
 "reactions_kcal_mol": [
  {
   "product": "O=C1CC1/C=N\\CO",
   "barrier": 31.8,
   "reaction_energy": -2.5,
   "error": 2.1,
   "type": "[3,3] sigmatropic shift"
  },
  {
   "product": "C=C1CC=NO1.C=O",
   "barrier": 45.6,
   "reaction_energy": 13.5,
   "error": 0.6,
   "type": "loss of formaldehyde"
  },
  {
   "product": "C=C1C=CNO1.C=O",
   "barrier": 49.5,
   "reaction_energy": 22.4,
   "error": 0.6,
   "type": "loss of formaldehyde"
  }
 ]
}
{
 "reactant": "C/C=C(\\C)C(C)=C=CS",
 "reactions_kcal_mol": [
  {
   "product": "CCC1(C)C(C)=C1C=S",
   "barrier": 36.4,
   "reaction_energy": 14.8,
   "error": 0.6
  },
  {
   "product": "C/C=C(C)/C(C)=C\\C=S",
   "barrier": 47.6,
   "reaction_energy": -15.6,
   "error": 0.6,
   "type": "[1,3] hydrogen shift"
  },
  {
   "product": "C.C/C=C(\\C)C#CC=S",
   "barrier": 84.1,
   "reaction_energy": 19.2,
   "error": 0.6,
   "type": "loss of methane"
  }
 ]
}
{
 "reactant": "C=COC1(C=O)C=N1",
 "reactions_kcal_mol": [
  {
   "product": "O=CCC1N=C1C=O",
   "barrier": 34.5,
   "reaction_energy": -12.5,
   "error": 0.6,
   "type": "[3,3] sigmatropic shift"
  },
  {
   "product": "[C-]#[N+]C(C=O)OC=C",
   "barrier": 43.8,
   "reaction_energy": -8.7,
   "error": 0.6
  },
  {
   "product": "[C-]#[N+]/C(=C\\O)OC=C",
   "barrier": 47.4,
   "reaction_energy": -6.7,
   "error": 0.6
  },
  {
   "product": "O=CCN1C=C1C=O",
   "barrier": 53.0,
   "reaction_energy": 25.1,
   "error": 0.6,
   "type": "[3,3] sigmatropic shift"
  },
  {
   "product": "C=C=O.O=CC1=NC1",
   "barrier": 55.8,
   "reaction_energy": 11.0,
   "error": 0.6,
   "type": "loss of ketene"
  },
  {
   "product": "O=CCO/C=C1C=N/1",
   "barrier": 58.1,
   "reaction_energy": 19.3,
   "error": 0.7,
   "type": "[3,3] sigmatropic shift"
  },
  {
   "product": "C=C=O.O=CC1=CN1",
   "barrier": 68.1,
   "reaction_energy": 41.2,
   "error": 0.6,
   "type": "loss of ketene"
  }
 ]
}
{
 "reactant": "C=NCCNCF",
 "reactions_kcal_mol": [
  {
   "product": "C=NCCN=C.F",
   "barrier": 44.3,
   "reaction_energy": 14.9,
   "error": 0.5,
   "type": "loss of hydrogen fluoride"
  },
  {
   "product": "C=NC.C=NCF",
   "barrier": 54.8,
   "reaction_energy": 24.3,
   "error": 0.5
  },
  {
   "product": "C=CN=C.NCF",
   "barrier": 72.0,
   "reaction_energy": 15.5,
   "error": 0.5
  }
 ]
}
{
 "reactant": "CCCC(C)=C=NCBr",
 "reactions_kcal_mol": [
  {
   "product": "C[C@H]1C[C@@]1(C)/C=N\\CBr",
   "barrier": 59.0,
   "reaction_energy": 3.0,
   "error": 2.1
  },
  {
   "product": "CCCC(C)C#[N+][CH-]Br",
   "barrier": 64.3,
   "reaction_energy": 24.0,
   "error": 0.6,
   "type": "[1,4] hydrogen shift"
  }
 ]
}
{
 "reactant": "CC[C@H](S)[C@@H](F)C(C)C",
 "reactions_kcal_mol": [
  {
   "product": "CCC(S)C=C(C)C.F",
   "barrier": 59.8,
   "reaction_energy": 13.3,
   "error": 0.6,
   "type": "loss of hydrogen fluoride"
  },
  {
   "product": "CC/C(S)=C\\C(C)C.F",
   "barrier": 64.9,
   "reaction_energy": 14.0,
   "error": 0.6,
   "type": "loss of hydrogen fluoride"
  },
  {
   "product": "CC/C=C(/F)C(C)C.S",
   "barrier": 75.5,
   "reaction_energy": 21.0,
   "error": 2.1,
   "type": "loss of hydrogen sulfide"
  },
  {
   "product": "C/C=C\\C(F)C(C)C.S",
   "barrier": 76.8,
   "reaction_energy": 21.6,
   "error": 2.1,
   "type": "loss of hydrogen sulfide"
  }
 ]
}
{
 "reactant": "COC(Cl)CN.NC(=O)C=O",
 "reactions_kcal_mol": [
  {
   "product": "CO[C@H](Cl)CN[C@H](O)C(N)=O",
   "barrier": 22.1,
   "reaction_energy": -18.4,
   "error": 0.8,
   "type": "addition"
  },
  {
   "product": "CO[C@H](Cl)[C@H](N)[C@@H](O)C(=N)O",
   "barrier": 63.5,
   "reaction_energy": -5.4,
   "error": 0.8
  },
  {
   "product": "N=C(O)[C@H](O)CO[C@H](Cl)CN",
   "barrier": 65.5,
   "reaction_energy": -3.4,
   "error": 0.8
  }
 ]
}
{
 "reactant": "BN1SCS[C@](C)(O)[C@]1(C)Cl",
 "reactions_kcal_mol": [
  {
   "product": "BN1SCSC(C)(O)C1=C.Cl",
   "barrier": 46.7,
   "reaction_energy": 18.5,
   "error": 0.8,
   "type": "loss of hydrogen chloride"
  },
  {
   "product": "BN(SCS)C(C)(Cl)C(C)=O",
   "barrier": 52.9,
   "reaction_energy": 9.4,
   "error": 0.8
  },
  {
   "product": "BN1SCSC(=C)C1(C)Cl.O",
   "barrier": 73.1,
   "reaction_energy": 14.9,
   "error": 0.8,
   "type": "loss of water"
  },
  {
   "product": "BN(SCSC(C)=O)C(C)Cl",
   "barrier": 82.3,
   "reaction_energy": -3.3,
   "error": 0.8
  },
  {
   "product": "C[C@@]1(Cl)NBSCS[C@]1(C)O",
   "barrier": 92.0,
   "reaction_energy": -34.6,
   "error": 0.8
  }
 ]
}